Addition, calculated (gas phase, electronic energies; relative to separate molecules; closed-shell steps only; from a machine-learned potential)

(reaction energy, barrier; kcal/mol)
CNC(F)N=O.SNC1=CCN1 | CN[C@@H](F)NO[C@H]1CN=C1NS | -38 ± 1 | 21 ± 1
C=C=C1OC1=S.C=CC(F)CBr | F/C(=C/CC/C=C1/OC1=S)CBr | -42 ± 1 | 31 ± 1
FC1CN=NC1.O=C1SOC([O-])=C=[S+]1 | O=C1SOC(=O)[C@@H]([C@H]2N=NC[C@@H]2F)S1 | -77 ± 1 | 18 ± 1
C=CNN.O=C(O)C1CO1 | N/N=C/CC(O)(O)C1CO1 | -12 ± 1 | 19 ± 1
C/C(Br)=C\F.S=C1NS1 | CC(Br)(CF)SC1=NS1 | -19 ± 1 | 31 ± 1
CC1S/C1=N/Cl.O=C=C=C(O)Br | C[C@@H]1S[C@@]1(NCl)C(=C=O)C(=O)Br | -52 ± 1 | 0 ± 1
N#CO.NC(=S)C(=O)F | N=C(O)SC(=N)C(=O)F | -11 ± 1 | 33 ± 1
C#CC(C)N1OS1.NC1=NOC(Cl)=N1 | C=C(C(C)N1OS1)N1OC(Cl)=NC1=N | -16 ± 1 | 42 ± 1
O=C=C1OCP1.S/C(=C/Cl)[C-]1C2O[S+]12 | [O-]/C(=C1/OCP1)[C@@H](Cl)/C(S)=C1\[C@H]2O[S+]12 | -7 ± 2 | 15 ± 1
C=C1C(=N)C1C.C=NC(C)CN | CC1=C(CCNC(C)CN)C1=N | -25 ± 1 | 32 ± 1